Retro-[4+2] cycloaddition: 4 computed examples (electronic energies, gas phase; products apart; closed-shell steps only; ±0.6 kcal/mol)

(reaction energy; kcal/mol)
CCCC1(C)OC=CCO1 | C=CC=O.CCCC(C)=O | 10.9
O=CC1=C=CNC(=S)C1 | C#CC(=C)C=O.N=C=S | 7.5
NC1=NN(Br)CC(F)C1 | C=C(N)/N=N/Br.C=CF | 38.0
COC1(C)CNCC=N1 | C=C/N=C(\C)OC.C=N | 24.0